Lowest calculated barriers found (gas phase, no zero-point energy; reactants and products apart; closed-shell steps only; from a machine-learned potential)

{
 "reactant": "C=C(CC)C(N)(O)CNC",
 "reactions_kcal_mol": [
  {
   "product": "C=C(CC)C(=O)CNC.N",
   "barrier": 38.6,
   "reaction_energy": 6.2,
   "error": 0.7,
   "type": "loss of ammonia"
  },
  {
   "product": "C=C(CC)/C(N)=C/NC.O",
   "barrier": 54.7,
   "reaction_energy": 9.0,
   "error": 0.7,
   "type": "loss of water"
  },
  {
   "product": "C=C(CC)C(=N)CNC.O",
   "barrier": 56.6,
   "reaction_energy": 11.9,
   "error": 0.7,
   "type": "loss of water"
  },
  {
   "product": "C=C(CC)/C(O)=C/NC.N",
   "barrier": 69.0,
   "reaction_energy": 11.8,
   "error": 0.7,
   "type": "loss of ammonia"
  },
  {
   "product": "C=CCC.CN/C=C(/N)O",
   "barrier": 84.3,
   "reaction_energy": 19.4,
   "error": 0.7
  }
 ]
}

---

{
 "reactant": "NOC1=NOOCN1F",
 "reactions_kcal_mol": [
  {
   "product": "C=O.NO/C(N=O)=N\\F",
   "barrier": 12.8,
   "reaction_energy": -9.0,
   "error": 0.6,
   "type": "retro-[4+2] cycloaddition"
  },
  {
   "product": "NO/C(=N/O)N(F)C=O",
   "barrier": 26.8,
   "reaction_energy": -54.4,
   "error": 2.1
  },
  {
   "product": "NOC(N=O)N(F)C=O",
   "barrier": 44.5,
   "reaction_energy": -41.3,
   "error": 2.1
  },
  {
   "product": "F.NO/C(N=O)=N/C=O",
   "barrier": 45.2,
   "reaction_energy": -79.0,
   "error": 0.6,
   "type": "loss of hydrogen fluoride"
  },
  {
   "product": "NO/C(N=O)=N/COF",
   "barrier": 57.0,
   "reaction_energy": 0.4,
   "error": 2.1
  }
 ]
}

---

{
 "reactant": "C#C/C=C(\\N)F",
 "reactions_kcal_mol": [
  {
   "product": "C=C=CC(=N)F",
   "barrier": 43.0,
   "reaction_energy": -5.9,
   "error": 0.4,
   "type": "[1,5] hydrogen shift"
  }
 ]
}

---

{
 "reactant": "C=CNC(C)(N)C=O",
 "reactions_kcal_mol": [
  {
   "product": "C=CNC(O)C(C)=N",
   "barrier": 33.2,
   "reaction_energy": -1.1,
   "error": 0.6
  },
  {
   "product": "CC(=N)C=O.CC=N",
   "barrier": 39.9,
   "reaction_energy": 11.0,
   "error": 0.6
  },
  {
   "product": "C/C(N)=C\\OCC=N",
   "barrier": 45.3,
   "reaction_energy": 13.3,
   "error": 0.6,
   "type": "[3,3] sigmatropic shift"
  },
  {
   "product": "C=C[N-]C(C)([NH3+])C=O",
   "barrier": 47.8,
   "reaction_energy": 40.0,
   "error": 0.6,
   "type": "[1,3] hydrogen shift"
  },
  {
   "product": "C=C/N=C(/C)C=O.N",
   "barrier": 52.4,
   "reaction_energy": 14.9,
   "error": 0.6,
   "type": "loss of ammonia"
  },
  {
   "product": "C=CN.CC(=N)C=O",
   "barrier": 62.1,
   "reaction_energy": 14.0,
   "error": 0.6
  },
  {
   "product": "C/C=N/C(C)(N)C=O",
   "barrier": 64.3,
   "reaction_energy": -6.1,
   "error": 0.6,
   "type": "[1,3] hydrogen shift"
  },
  {
   "product": "C[C@H]1N[C@](C)(C=O)N1",
   "barrier": 80.6,
   "reaction_energy": 6.1,
   "error": 0.6
  }
 ]
}

---

{
 "reactant": "CSNCS.NPC1CC1",
 "reactions_kcal_mol": [
  {
   "product": "CNSC.SNPC1CC1",
   "barrier": 80.3,
   "reaction_energy": 13.5,
   "error": 0.7
  }
 ]
}

---

{
 "reactant": "CC1=C(SN)C(S)=COC1",
 "reactions_kcal_mol": [
  {
   "product": "C=C(C)/C(SN)=C(/S)C=O",
   "barrier": 25.6,
   "reaction_energy": -0.6,
   "error": 0.7,
   "type": "ring opening"
  },
  {
   "product": "C=C1COC=C(S)C1=S.N",
   "barrier": 49.0,
   "reaction_energy": 3.5,
   "error": 0.7,
   "type": "loss of ammonia"
  },
  {
   "product": "CC1=C(SN)C(=S)COC1",
   "barrier": 57.9,
   "reaction_energy": -1.7,
   "error": 0.7,
   "type": "[1,3] hydrogen shift"
  },
  {
   "product": "CC1COC=C(S)/C1=[S+]/[NH-]",
   "barrier": 73.9,
   "reaction_energy": 11.7,
   "error": 2.1,
   "type": "[1,4] hydrogen shift"
  },
  {
   "product": "C[C@@H]1C(SN)=C(S)[C@@H]2O[C@H]12",
   "barrier": 74.1,
   "reaction_energy": 8.2,
   "error": 0.7
  }
 ]
}

---

{
 "reactant": "CC#CNC(=O)/N=C/S",
 "reactions_kcal_mol": [
  {
   "product": "CC#CNC(=O)NC=S",
   "barrier": 29.6,
   "reaction_energy": -7.3,
   "error": 0.6,
   "type": "[1,3] hydrogen shift"
  },
  {
   "product": "CC#C/N=C([O-])/[NH+]=C/S",
   "barrier": 43.5,
   "reaction_energy": 23.7,
   "error": 0.6,
   "type": "[1,3] hydrogen shift"
  },
  {
   "product": "CC#C/N=C(O)\\N=C\\S",
   "barrier": 46.8,
   "reaction_energy": 13.7,
   "error": 0.6,
   "type": "[1,3] hydrogen shift"
  },
  {
   "product": "CC=C=NC(=O)/N=C/S",
   "barrier": 78.3,
   "reaction_energy": 0.3,
   "error": 0.6
  }
 ]
}

---

{
 "reactant": "C[C@@]12CP(CS1)C[C@@H]2[SiH3]",
 "reactions_kcal_mol": [
  {
   "product": "CC1=CP(CS)CC1[SiH3]",
   "barrier": 65.5,
   "reaction_energy": 15.8,
   "error": 0.7
  }
 ]
}